N=CC1CC1 with 10 partners: lowest computed barriers found (electronic energies, gas phase; reactants and products apart; closed-shell steps only; machine-learned potential, ±0.5 kcal/mol)

| partner | products | barrier (kcal/mol) | reaction energy (kcal/mol) |
|---|---|---|---|
| 2-methoxybutadiene | COC1=CCNC(C2CC2)C1 | 26.8 | -30.1 |
| hydrogen fluoride | NC(F)C1CC1 | 27.9 | -15.3 |
| furan | C1=C[C@H]2O[C@@H]1N[C@H]2C1CC1 | 28.8 | -0.9 |
| dimethylamine | CN(C)C(N)C1CC1 | 37.1 | -16.1 |
| hydrogen cyanide | N=CNC=C1CC1 | 41.5 | -1.8 |
| water | NC(O)C1CC1 | 42.4 | -11.2 |
| silane | [H][H].[SiH3]/N=C\C1CC1 | 43.1 | -3.0 |
| isoprene | C=CC(C)(C)NC=C1CC1 | 48.7 | -0.9 |
| methylenetrimethylphosphorane | CP1(C)(C)CNC1C1CC1 | 48.9 | 3.5 |
| methanethiol | NC(CS)C1CC1 | 84.7 | -18.1 |